Isomers, calculated energies in kcal/mol (gas phase, no zero-point energy; best shapes found)

| isomer | energy |
|---|---|
| CSN(C)NC(=O)[SiH3] | 0.0 |
| C/N=S(/C)OC(=N)[SiH3] | 14.4 ± 0.6 |
| C/N=S(\C)OC(=N)[SiH3] | 16.0 ± 0.6 |
| CSN(C)OC(=N)[SiH3] | 23.9 ± 0.6 |

| isomer | energy |
|---|---|
| NC1(C(O)Br)OCCO1 | 0.0 |
| NC(O)(Br)C1OCCO1 | 0.3 ± 0.6 |
| NC(O)C1(Br)OCCO1 | 0.6 ± 0.6 |

| isomer | energy |
|---|---|
| C=CC(=C)/C=N/N | 0.0 |
| C=C/C(C)=C\N=N | 0.6 ± 0.5 |
| N/N=C/C1=CCC1 | 7.1 ± 0.5 |

| isomer | energy |
|---|---|
| C=CC(=O)OC(C)=O | 0.0 |
| C=C(C=O)OC(C)=O | 10.4 ± 0.3 |
| CC(=O)OC1CC1=O | 35.7 ± 0.3 |

| isomer | energy |
|---|---|
| C=C(C=O)c1ccc(Cl)cc1 | 0.0 |
| O=C1CC1c1ccc(Cl)cc1 | 22.9 ± 0.8 |
| O=C1C=C2C=CC(Cl)(C=C2)C1 | 61.1 ± 0.8 |

| isomer | energy |
|---|---|
| C=NOC(C)(O)C(=O)C=N | 0.0 |
| CC1(O)ONCOC1=C=N | 21.5 ± 0.7 |
| C/C(O)=C(\C=N)OCN=O | 23.4 ± 0.7 |